Easiest reactions found, calculated (electronic energies, gas phase; reactants and products apart; closed-shell steps only)

product, reaction energy, barrier (kcal/mol)

From CC(=N)c1ccc(C#N)cc1
C=C(N)c1ccc(C#N)cc1	3.4 ± 0.8	66.8 ± 0.8  ([1,3] hydrogen shift)
CC#N.N#Cc1ccccc1	7.9 ± 0.8	102.4 ± 0.8
C.N#Cc1ccc(C#N)cc1	7.5 ± 0.8	102.8 ± 0.8  (loss of methane)

From C=CC=C.CC(=N)B(O)O
CC1(B(O)O)CC=CCN1	-28.0 ± 0.7	25.4 ± 0.7  ([4+2] cycloaddition)
C=C=CCC(C)(N)B(O)O	-3.8 ± 0.7	42.1 ± 0.7  (addition)
C=CC(C)NC(=C)B(O)O	-13.9 ± 0.7	51.5 ± 2.1  (addition)
C=C=CCNC(C)B(O)O	5.1 ± 0.7	55.3 ± 0.7  (addition)
C=CCCOB(O)C(C)=N	-10.2 ± 0.7	60.2 ± 0.7  (addition)

From C=CC=C.CC(=N)S(C)=O
CS(=O)C1(C)CC=CCN1	-30.6 ± 0.7	27.4 ± 0.7  ([4+2] cycloaddition)
C=CC(C)NC(=C)S(C)=O	-13.7 ± 0.7	42.5 ± 0.7  (addition)
C=C=CCNC(C)S(C)=O	4.8 ± 0.7	54.5 ± 0.7  (addition)
C=CC1CO[S+](C)[C-](C)N1	21.5 ± 0.7	66.3 ± 0.8  ([4+2] cycloaddition)